Calculated reactions, lowest barriers found (electronic energies, gas phase; products apart; machine-learned potential)

**N=NC1(O)COCS1**

| product | reaction energy (eV) | barrier (eV) | kind |
|---|---|---|---|
| N#N.O[C-]1COC[SH+]1 | 0.82 ± 0.02 | 1.37 ± 0.02 | loss of nitrogen |
| N#N.O.[C]1COCS1 | 0.06 ± 0.02 | 1.65 ± 0.03 |  |
| N=NC(=O)COCS | 0.44 ± 0.02 | 2.02 ± 0.02 |  |
| N[N-]C1(O)COC=[S+]1 | 2.07 ± 0.09 | 2.99 ± 0.09 | [1,5] hydrogen shift |